Easiest reactions found, calculated (gas phase, no zero-point energy; reactants and products apart; closed-shell steps only)

# C=C(C=O)CCN

| product | barrier (kJ/mol) | reaction energy (kJ/mol) | kind |
|---|---|---|---|
| [O-]/C=C1/CC[NH2+]C1 | 143 ± 2 | 140 ± 2 | ring closure (ring of 5) |
| C=C1CCNC1O | 150 ± 2 | -10 ± 2 |  |
| C=CC(=C)C=O.N | 285 ± 2 | 58 ± 2 | loss of ammonia |

# CO/C(F)=N\NC(C)SC

| product | barrier (kJ/mol) | reaction energy (kJ/mol) | kind |
|---|---|---|---|
| CSC(C)[NH+](C)/N=C(\[O-])F | 194 ± 9 | -70 ± 3 | [1,4] shift of a group |

# CC(=C=CCN)[SiH](C)N

| product | barrier (kJ/mol) | reaction energy (kJ/mol) | kind |
|---|---|---|---|
| C#C[C@@H](C)[Si@@H](C)N.C=N | 220 ± 3 | 114 ± 3 |  |
| C#C[C@@H](C)[Si@H](C)N.C=N | 228 ± 3 | 115 ± 3 |  |
| C=[SiH]N.CC#CCCN | 262 ± 3 | 224 ± 3 |  |
| CC(=C=[C-]C[NH3+])[SiH](C)N | 266 ± 3 | 242 ± 3 | [1,3] hydrogen shift |
| CC1=C([SiH](C)N)CCN1 | 340 ± 3 | -123 ± 3 |  |
| C[Si@@H](N)[C@]1(C)C=CCN1 | 424 ± 3 | -71 ± 3 |  |

# C=C(CCOCS)C(C)(C)O

| product | barrier (kJ/mol) | reaction energy (kJ/mol) | kind |
|---|---|---|---|
| C=C(CCO)C(C)(C)O.C=S | 172 ± 3 | 80 ± 3 |  |
| CC1(C)OC1(C)CCOCS | 288 ± 3 | 25 ± 3 |  |
| C=C(C)C(=C)CCOCS.O | 304 ± 3 | 47 ± 3 | loss of water |
| C=CCCOCS.CC(C)=O | 377 ± 3 | 42 ± 3 | loss of acetone |
| C.C=C(CCOCS)C(C)=O | 383 ± 3 | 15 ± 3 | loss of methane |

# C=C(O)SC=O.CP1NC1C#N

| product | barrier (kJ/mol) | reaction energy (kJ/mol) | kind |
|---|---|---|---|
| CP1NC1C(=N)CC(=O)SC=O | 88 ± 4 | -91 ± 4 | addition |

# C=C1CC[C@@](C)(O)[C@]1(O)ON

| product | barrier (kJ/mol) | reaction energy (kJ/mol) | kind |
|---|---|---|---|
| CC1=C(O)C(C)(O)CC1.N=O | 204 ± 3 | 113 ± 3 |  |
| CC(=O)CC/C(C)=C(/O)ON | 230 ± 3 | 26 ± 3 |  |
| C=C1CCC(=C)C1(O)ON.O | 299 ± 3 | 83 ± 3 | loss of water |
| C=C(CC)C(O)(ON)C(C)=O | 383 ± 3 | 27 ± 3 |  |